Clc1ccc(C2CO2)cc1 with 6 partners: lowest calculated barriers found (electronic energies, gas phase; relative to separate molecules; ±0.9 kcal/mol)

phosphaethene: ClC1=C[C@H]2CP[C@@H]1C=C2[C@H]1CO1, barrier 18.2 kcal/mol, ΔE -7.7 kcal/mol
hydroxyborane: OBOCCc1ccc(Cl)cc1, barrier 28.8 kcal/mol, ΔE -74.7 kcal/mol
N,N-dimethylvinylamine: CN(C)[C@H]1C[C@@H]2C=C(Cl)[C@H]1C=C2[C@@H]1CO1, barrier 34.5 kcal/mol, ΔE 5.8 kcal/mol
furan: ClC1=C[C@H]2C([C@H]3CO3)=C[C@@H]1[C@@H]1OC=C[C@@H]12, barrier 39.8 kcal/mol, ΔE 13.7 kcal/mol
methyl vinyl ether: CO[C@H]1C[C@@]2([C@@H]3CO3)C=C[C@]1(Cl)C=C2, barrier 40.2 kcal/mol, ΔE 5.6 kcal/mol
water: OCC(O)c1ccc(Cl)cc1, barrier 51.7 kcal/mol, ΔE -24.9 kcal/mol